Computed reactant, transition state and product (gas phase, electronic energies; machine-learned potential, ±0.5 kcal/mol)

CC#CC1=C(C)C1CC → C=C1C(=C=CC)C1CC ([1,5] hydrogen shift)

Reactant (Å):
C -0.23 4.50 -0.06
C -0.23 3.05 0.12
C -0.24 1.85 0.28
C -0.26 0.46 0.41
C 0.01 -0.63 1.07
C 0.54 -1.32 2.26
C -0.64 -0.83 -0.27
C 0.13 -1.37 -1.45
C 0.13 -2.89 -1.49
H 0.59 4.96 0.50
H -0.10 4.75 -1.12
H -1.16 4.93 0.28
H 1.38 -1.96 1.98
H -0.22 -1.96 2.70
H 0.88 -0.61 3.01
H -1.70 -1.09 -0.28
H -0.31 -0.98 -2.37
H 1.15 -0.99 -1.40
H 0.60 -3.30 -0.59
H -0.89 -3.28 -1.53
H 0.67 -3.27 -2.35

Transition state (Å), 54 kcal/mol above it:
C -0.23 3.63 1.50
C -0.13 2.35 0.77
C 0.07 1.83 -0.38
C 0.36 0.56 -0.77
C 0.55 -0.37 0.22
C 0.52 -0.16 1.60
C -0.36 -0.74 -0.94
C 0.13 -1.76 -1.94
C -0.12 -3.19 -1.46
H 0.60 3.73 2.20
H -0.21 4.48 0.81
H -1.16 3.68 2.08
H 1.43 0.24 2.05
H -0.02 -0.85 2.23
H -0.12 1.21 1.49
H -1.43 -0.77 -0.75
H -0.38 -1.59 -2.89
H 1.19 -1.60 -2.11
H 0.40 -3.37 -0.52
H -1.19 -3.36 -1.28
H 0.21 -3.92 -2.19

Product (Å), at 2 kcal/mol:
C 0.20 3.81 0.15
C -0.59 2.82 0.96
C -0.45 1.52 0.86
C -0.31 0.23 0.76
C 0.32 -0.99 1.11
C 1.22 -1.64 1.83
C -0.71 -1.03 0.04
C -0.30 -1.25 -1.40
C -0.10 -2.73 -1.71
H 0.77 4.47 0.80
H 0.89 3.30 -0.52
H -0.47 4.43 -0.45
H 1.83 -1.13 2.56
H 1.36 -2.71 1.71
H -1.31 3.21 1.67
H -1.67 -1.45 0.32
H -1.06 -0.82 -2.06
H 0.62 -0.70 -1.59
H 0.68 -3.14 -1.08
H -1.01 -3.29 -1.52
H 0.19 -2.88 -2.75

Changing bonds at start, saddle and product (Å; atoms numbered as listed): C6–H15 1.09, 1.51, 5.48; C2–H15 4.79, 1.35, 1.08